Computed reactant, transition state and product (gas phase, no zero-point energy; from a machine-learned potential, ±2 kJ/mol)

OCSC#CF → C=O.FC=C=S (loss of formaldehyde)

Reactant (Å):
O 1.765 -0.039 0.076
C 0.770 -0.139 1.047
S -0.516 1.148 0.936
C -1.226 0.643 -0.512
C -1.728 0.322 -1.557
F -2.288 -0.025 -2.654
H 1.358 -0.174 -0.783
H 1.236 0.017 2.016
H 0.264 -1.104 1.027

Transition state (Å), 132 kJ/mol above it:
O 1.252 -0.254 -0.303
C 0.921 -0.302 0.923
S -0.959 1.045 1.290
C -1.321 0.732 -0.254
C -0.978 0.322 -1.402
F -1.424 0.051 -2.600
H 0.261 -0.082 -0.987
H 1.476 0.321 1.621
H 0.410 -1.181 1.311

Product (Å), at -17 kJ/mol:
O 1.675 -0.478 -0.090
C 1.416 -0.686 1.068
S -1.607 1.529 1.164
C -1.323 0.951 -0.254
C -1.044 0.454 -1.440
F -2.002 0.324 -2.375
H -0.057 0.122 -1.720
H 1.830 -0.059 1.871
H 0.751 -1.508 1.373

Bond lengths, start to saddle to product (Å; atoms in order): O1–H7 0.96, 1.22, 2.45; C2–S3 1.82, 2.34, 3.75; C5–H7 3.22, 1.37, 1.08


C=N/C=C\CC1CO1 → C=N/C=C\CC(C)=O

Reactant (Å):
C 0.259 3.314 1.061
N 0.087 2.196 0.473
C -0.586 1.204 1.202
C -0.807 -0.015 0.697
C -0.379 -0.468 -0.663
C 0.607 -1.598 -0.575
C 0.623 -2.675 -1.560
O 0.063 -2.884 -0.259
H -0.092 3.504 2.078
H 0.776 4.110 0.540
H -0.927 1.459 2.204
H -1.321 -0.737 1.318
H -1.247 -0.821 -1.223
H 0.066 0.366 -1.202
H 1.529 -1.378 -0.046
H -0.100 -2.654 -2.367
H 1.539 -3.218 -1.756

Transition state (Å), 259 kJ/mol above it:
C 0.303 3.291 1.028
N 0.161 2.147 0.486
C -0.511 1.175 1.243
C -0.789 -0.038 0.750
C -0.430 -0.504 -0.620
C 0.262 -1.884 -0.564
C 0.744 -2.389 -1.864
O -0.373 -2.830 0.141
H -0.076 3.523 2.027
H 0.816 4.073 0.483
H -0.813 1.441 2.255
H -1.312 -0.743 1.384
H -1.334 -0.634 -1.218
H 0.207 0.223 -1.119
H 1.220 -1.756 0.001
H 0.287 -3.281 -2.269
H 1.726 -2.111 -2.224

Product (Å), at -120 kJ/mol:
C 0.524 3.034 1.490
N 0.272 2.010 0.774
C -0.784 1.193 1.206
C -1.125 0.078 0.550
C -0.438 -0.410 -0.679
C 0.027 -1.851 -0.567
C 0.974 -2.316 -1.642
O -0.340 -2.580 0.326
H -0.044 3.278 2.390
H 1.333 3.693 1.201
H -1.318 1.490 2.107
H -1.931 -0.525 0.944
H -1.119 -0.378 -1.538
H 0.405 0.232 -0.932
H 1.941 -1.833 -1.490
H 1.096 -3.393 -1.590
H 0.616 -2.021 -2.628

Changing bonds at start, saddle and product (Å; atoms numbered as listed): C6–H15 1.08, 1.12, 2.12; C7–O8 1.43, 2.34, 2.38; C7–H15 2.19, 2.03, 1.09